Easiest reactions found, calculated (electronic energies, gas phase; reactants and products apart; closed-shell steps only; machine-learned potential)

reactant: CC1=C(SS)NCC1
product: CC1CCNC1=S=S
reaction energy: -0.53 ± 0.02 eV
barrier: 1.33 ± 0.02 eV

reactant: CC1=C(SS)NCC1
product: C=C1CCNC1=S.S
reaction energy: 0.25 ± 0.02 eV
barrier: 1.96 ± 0.09 eV

reactant: CC1=C(SS)NCC1
product: CC1C[CH-][NH+]=C1SS
reaction energy: 1.03 ± 0.02 eV
barrier: 2.60 ± 0.02 eV

reactant: CN[C@@H](O)/C(C)=C(/C)[C@@H](O)F
product: C/C(C=O)=C(\C)C(O)F.CN
reaction energy: 0.57 ± 0.03 eV
barrier: 1.39 ± 0.03 eV

reactant: CN[C@@H](O)/C(C)=C(/C)[C@@H](O)F
product: C/C(=C/O)[C@@H](C)[C@@H](O)F.C=N
reaction energy: 0.74 ± 0.03 eV
barrier: 2.64 ± 0.03 eV

reactant: CN[C@@H](O)/C(C)=C(/C)[C@@H](O)F
product: C/C=C(\C)C=O.CNC=O.F
reaction energy: 0.15 ± 0.03 eV
barrier: 2.83 ± 0.04 eV

reactant: CN[C@@H](O)/C(C)=C(/C)[C@@H](O)F
product: C/C=C(\C)C(O)F.CNC=O
reaction energy: -0.06 ± 0.03 eV
barrier: 3.42 ± 0.03 eV

reactant: C=C1OCCCS1
product: C=CCSC(C)=O
reaction energy: -0.46 ± 0.02 eV
barrier: 2.46 ± 0.02 eV

reactant: C=C1OCCCS1
product: C1COC2(C1)CS2
reaction energy: -0.08 ± 0.02 eV
barrier: 3.12 ± 0.09 eV

reactant: C=C1OCCCS1
product: C=CCOC(=C)S
reaction energy: 0.85 ± 0.02 eV
barrier: 3.45 ± 0.09 eV

reactant: C=C1OCCCS1
product: C=C=O.CC1CS1
reaction energy: 0.83 ± 0.02 eV
barrier: 3.49 ± 0.02 eV

reactant: C=C1OCCCS1
product: C=COCCC=S
reaction energy: 0.75 ± 0.02 eV
barrier: 3.65 ± 0.09 eV

reactant: C=C1OCCCS1
product: C=C1OCC(C)S1
reaction energy: -0.18 ± 0.02 eV
barrier: 4.13 ± 0.02 eV

reactant: C1SO[C@@H]2O[C@H]12.NC1CSNO1
product: N[C]CSNO[C@@H]1OSC[C@H]1O
reaction energy: 0.46 ± 0.04 eV
barrier: 1.70 ± 0.04 eV

reactant: CO[C@@H](SC)[C@H](O)CO
product: CO/C=C(/O)CO.CS
reaction energy: 0.97 ± 0.03 eV
barrier: 2.76 ± 0.03 eV

reactant: CO[C@@H](SC)[C@H](O)CO
product: C=C(O)C(OC)SC.O
reaction energy: 0.34 ± 0.03 eV
barrier: 3.29 ± 0.03 eV

reactant: CO[C@@H](SC)[C@H](O)CO
product: COC(CC=O)SC.O
reaction energy: 0.13 ± 0.03 eV
barrier: 3.32 ± 0.03 eV

reactant: CO[C@@H](SC)[C@H](O)CO
product: COC(/C=C/O)SC.O
reaction energy: 0.42 ± 0.03 eV
barrier: 3.37 ± 0.03 eV

reactant: CO[C@@H](SC)[C@H](O)CO
product: COC(/C=C\O)SC.O
reaction energy: 0.28 ± 0.03 eV
barrier: 3.49 ± 0.03 eV

reactant: CO[C@@H](SC)[C@H](O)CO
product: COCSC.O=CCO
reaction energy: 0.62 ± 0.03 eV
barrier: 4.36 ± 0.03 eV

reactant: CO[C@@H](SC)[C@H](O)CO
product: C=O.COC(CO)SC
reaction energy: 0.88 ± 0.03 eV
barrier: 4.63 ± 0.03 eV

reactant: CC1CN=C(F)/C1=C/C[SiH3]
product: C=CC1=C(C)CN=C1F.[SiH4]
reaction energy: 1.11 ± 0.03 eV
barrier: 2.58 ± 0.03 eV

reactant: CC1CN=C(F)/C1=C/C[SiH3]
product: CC1C=NC(F)=C1CC[SiH3]
reaction energy: 0.30 ± 0.03 eV
barrier: 3.63 ± 0.03 eV

reactant: C=C(O)C(F)CC(C)=S
product: C[C@@]1(S)CC(=O)[C@H](F)C1
reaction energy: -0.82 ± 0.03 eV
barrier: 1.41 ± 0.03 eV

reactant: C=C(O)C(F)CC(C)=S
product: C=C(C)SC/C(O)=C\F
reaction energy: 0.33 ± 0.03 eV
barrier: 1.64 ± 0.03 eV

reactant: C=C(O)C(F)CC(C)=S
product: C[C@@H]1C[C@H](F)C(=O)CS1
reaction energy: -0.97 ± 0.03 eV
barrier: 1.67 ± 0.03 eV

reactant: C=C(O)C(F)CC(C)=S
product: C[C@@H]1C[C@@H](F)C(=O)CS1
reaction energy: -1.02 ± 0.03 eV
barrier: 1.81 ± 0.03 eV

reactant: C=C(O)C(F)CC(C)=S
product: C=C1C[C@@H](F)[C@@H](O)CS1
reaction energy: -0.62 ± 0.03 eV
barrier: 2.44 ± 0.03 eV

reactant: C=C(O)C(F)CC(C)=S
product: C=C(O)C(F)/C=C(\C)S
reaction energy: 0.19 ± 0.03 eV
barrier: 2.53 ± 0.03 eV

reactant: C=C(O)C(F)CC(C)=S
product: C=C(O)/C=C/C(C)=S.F
reaction energy: 0.22 ± 0.03 eV
barrier: 2.64 ± 0.03 eV

reactant: C=C(O)C(F)CC(C)=S
product: CC(=O)C(F)CC(C)=S
reaction energy: -0.48 ± 0.03 eV
barrier: 2.66 ± 0.03 eV

reactant: C/C=C/C#CCC(O)O
product: C=C=C/C=C/C.O=CO
reaction energy: 0.14 ± 0.02 eV
barrier: 1.91 ± 0.02 eV

reactant: C/C=C/C#CCC(O)O
product: C/C=C/C#CCC=O.O
reaction energy: 0.54 ± 0.02 eV
barrier: 2.06 ± 0.02 eV

reactant: C/C=C/C#CCC(O)O
product: CCC=C=C=CC(O)O
reaction energy: 0.57 ± 0.02 eV
barrier: 3.25 ± 0.02 eV

reactant: C/C=C/C#CCC(O)O
product: CC#C/C=C/C.O=CO
reaction energy: 0.04 ± 0.02 eV
barrier: 3.45 ± 0.02 eV

reactant: C/C=C/C#CCC(O)O
product: C=CC=C=CCC(O)O
reaction energy: 0.08 ± 0.02 eV
barrier: 3.63 ± 0.02 eV

reactant: C/C=C/C#CCC(O)O
product: C[C@@H](O)C=C=C1C[C@@H]1O
reaction energy: 1.30 ± 0.02 eV
barrier: 3.90 ± 0.02 eV

reactant: [BH3-]C(O)C=[N+](C)C
product: BC(O)CN(C)C
reaction energy: -0.38 ± 0.02 eV
barrier: 0.26 ± 0.02 eV

reactant: [BH3-]C(O)C=[N+](C)C
product: B/C(O)=C\N(C)C.[H][H]
reaction energy: 0.71 ± 0.02 eV
barrier: 1.47 ± 0.02 eV

reactant: [BH3-]C(O)C=[N+](C)C
product: [BH3-]C([OH2+])[C]N(C)C
reaction energy: 2.22 ± 0.02 eV
barrier: 2.37 ± 0.02 eV

reactant: [BH3-]C(O)C=[N+](C)C
product: B.CN(C)CC=O
reaction energy: 0.64 ± 0.02 eV
barrier: 3.42 ± 0.02 eV

reactant: CC(C(=S)SN=S)N(C)C
product: C/C(=C1/S/S1=N/S)N(C)C
reaction energy: 0.38 ± 0.09 eV
barrier: 1.04 ± 0.09 eV

reactant: [BH2-]1C2NCC[S+]12
product: B1CNCCS1
reaction energy: -0.97 ± 0.02 eV
barrier: 1.59 ± 0.02 eV

reactant: [BH2-]1C2NCC[S+]12
product: B/C=N/CCS
reaction energy: 1.13 ± 0.02 eV
barrier: 2.34 ± 0.02 eV

reactant: [BH2-]1C2NCC[S+]12
product: [BH2-]1CNCC=[S+]1
reaction energy: 0.72 ± 0.02 eV
barrier: 2.73 ± 0.02 eV

reactant: [BH2-]1C2NCC[S+]12
product: [BH2-]1SC1[NH+]1CC1
reaction energy: 1.48 ± 0.02 eV
barrier: 2.94 ± 0.09 eV

reactant: CP(S)OC=S
product: CP=S.O=CS
reaction energy: 1.12 ± 0.02 eV
barrier: 0.99 ± 0.02 eV

reactant: CP(S)OC=S
product: CP(S)SC=O
reaction energy: -0.14 ± 0.02 eV
barrier: 1.23 ± 0.02 eV

reactant: CP(S)OC=S
product: CP=S.OC=S
reaction energy: 1.16 ± 0.02 eV
barrier: 1.93 ± 0.02 eV

reactant: CP(S)OC=S
product: C=PS.O=CS
reaction energy: 1.49 ± 0.02 eV
barrier: 2.17 ± 0.02 eV

reactant: CP(S)OC=S
product: CPS.O=C=S
reaction energy: -0.02 ± 0.02 eV
barrier: 2.38 ± 0.02 eV